Calculated reaction energies (gas phase, no zero-point energy; reactants and products apart; closed-shell steps only; machine-learned potential, ±0.6 kcal/mol)

Start: CC(Br)/C=C/CN

| product | reaction energy (kcal/mol) |
|---|---|
| Br.C=C/C=C/CN | 19 |
| CC(Br)/C=[C-]/C[NH3+] | 68 |
| C[C@@H](Br)C[C@H]1CN1 | 9 |
| C=CC(C)Br.C=N | 23 |

* * *

Start: CC/N=C/C(C)O

| product | reaction energy (kcal/mol) |
|---|---|
| CCN[C@@H]1O[C@H]1C | 15 |
| C=C/C=N/CC.O | 16 |
| CCN/C=C(\C)O | 7 |

* * *

Start: C[C@@]1(S)CCC[C@H]1Cl

| product | reaction energy (kcal/mol) |
|---|---|
| C[C@]1(Cl)CCC[C@@H]1S | -1 |
| CC1(S)C=CCC1.Cl | 18 |
| CC1=CCCC1Cl.S | 17 |
| CC1=C(Cl)CCC1.S | 17 |
| CCCC(Cl)C(C)=S | 13 |
| C=C1CCCC1Cl.S | 22 |
| C[C@@H]1[C@H](S)CC[C@H]1Cl | 1 |
| C.S=C1CCCC1Cl | 19 |

* * *

Start: CC1(O)OC(=O)C1=O

| product | reaction energy (kcal/mol) |
|---|---|
| CC(=O)C(=O)C(=O)O | -10 |
| CC(O)=C=O.O=C=O | -1 |

* * *

Start: CN/C(C)=C/Cl.O=COC=O

| product | reaction energy (kcal/mol) |
|---|---|
| C/N=C(\C)[C@@H](Cl)[C@H](O)OC=O | -14 |
| C/C(=C\Cl)N(C)C=O.O=CO | -10 |
| C/N=C(\C)C(Cl)OCOC=O | -2 |

* * *

Start: C#COC(=C)F.C#CSCC

| product | reaction energy (kcal/mol) |
|---|---|
| C=C(F)O/C(C=C=S)=C/CC | -68 |

* * *

Start: CC(C)[C@@H]1[C@H](C)[C@H](Br)[C@H]1N

| product | reaction energy (kcal/mol) |
|---|---|
| CC(C)[C@@H](C=N)[C@H](C)CBr | -2 |
| CC(C)C1=C[C@@H](Br)[C@H]1C.N | 20 |
| CC(C)C[C@H](C)[C@H](Br)C=N | -2 |

* * *

Start: C/N=C1/N=CC1=O.N#CN1CO1

| product | reaction energy (kcal/mol) |
|---|---|
| C=NC1(C(=N)N2CO2)N=CC1=O | -19 |

* * *

Start: N[C@@H]1S[C@@H]1P.OC/N=C/Cl

| product | reaction energy (kcal/mol) |
|---|---|
| OCN[C@@H](Cl)N[C@@H]1S[C@@H]1P | -17 |

* * *

Start: C=CCOC(=N)CCC

| product | reaction energy (kcal/mol) |
|---|---|
| C=CCNC(=O)CCC | -17 |
| C=C=C.CCCC(N)=O | 13 |
| C=CCO.CCCC#N | 11 |
| C=C.C=CCOC(=C)N | 38 |
| C=C=C.CCCC(=N)O | 24 |

* * *

Start: CN1C(=N)OCC1=O

| product | reaction energy (kcal/mol) |
|---|---|
| C/N=C1/CO1.N=C=O | 58 |
| CN(C#N)C(=O)CO | 23 |
| Cn1c(O)coc1=N | 33 |
| CNC(=N)OC=C=O | 49 |
| CN(C=N)C(=O)C=O | 22 |
| C[n+]1c([O-])coc1N | 31 |

* * *

Start: COC(C)(C)C#CN=O

| product | reaction energy (kcal/mol) |
|---|---|
| C=O.CC(C)=C=CN=O | -3 |
| COC1(C)CC1=C=NO | -5 |
| COC(C)(C)C(=O)C#N | -86 |
| C=C(C)C#CN=O.CO | 15 |